Computed reactant, transition state and product (gas phase, no zero-point energy; machine-learned potential, ±6 kJ/mol)

C#C/C(=C(\CC)OC)C(C)F → C=C=C(C(C)F)C1(OC)CC1

Start (Å)
C -0.59 -1.88 -2.35
C -0.11 -1.12 -1.55
C 0.49 -0.21 -0.63
C -0.04 -0.04 0.60
C -1.27 -0.75 1.07
C -2.57 -0.04 0.68
O 0.63 0.76 1.48
C -0.16 1.61 2.30
C 1.71 0.53 -1.09
C 2.83 -0.38 -1.54
F 1.35 1.34 -2.17
H -1.02 -2.55 -3.06
H -1.22 -0.89 2.15
H -1.27 -1.74 0.62
H -2.62 0.96 1.11
H -2.64 0.05 -0.40
H -3.43 -0.60 1.04
H 0.54 2.12 2.96
H -0.87 1.05 2.90
H -0.69 2.35 1.69
H 2.04 1.20 -0.30
H 3.18 -0.98 -0.71
H 2.48 -1.04 -2.33
H 3.66 0.22 -1.92

Saddle point (Å), 275 kJ/mol above the start
C -1.33 -1.29 -1.85
C -0.09 -1.04 -1.56
C 0.54 -0.20 -0.61
C 0.01 -0.13 0.64
C -1.20 -0.89 1.12
C -2.46 -0.30 0.59
O 0.65 0.65 1.57
C -0.18 1.58 2.26
C 1.73 0.62 -1.02
C 2.93 -0.23 -1.38
F 1.37 1.36 -2.15
H -1.74 -2.08 -2.47
H -1.19 -0.93 2.21
H -1.11 -1.91 0.76
H -2.61 0.77 0.61
H -2.07 -0.62 -1.30
H -3.34 -0.92 0.47
H 0.46 2.08 2.98
H -1.00 1.09 2.77
H -0.58 2.32 1.56
H 1.97 1.33 -0.24
H 3.26 -0.78 -0.50
H 2.66 -0.93 -2.16
H 3.74 0.41 -1.72

Product (Å), 60 kJ/mol from the start
C -0.83 -2.24 -2.22
C -0.41 -1.25 -1.48
C -0.03 -0.22 -0.77
C -0.43 -0.04 0.66
C -1.56 -0.83 1.22
C -1.74 0.65 0.93
O 0.73 0.22 1.41
C 0.56 0.86 2.66
C 0.84 0.87 -1.36
C 2.30 0.51 -1.41
F 0.41 1.14 -2.66
H -0.26 -3.16 -2.31
H -1.49 -1.12 2.26
H -2.04 -1.56 0.58
H -1.82 1.30 1.78
H -1.76 -2.17 -2.77
H -2.33 0.93 0.07
H 1.53 0.87 3.13
H -0.14 0.32 3.31
H 0.21 1.88 2.53
H 0.68 1.78 -0.78
H 2.65 0.30 -0.40
H 2.43 -0.38 -2.02
H 2.88 1.33 -1.83

Changing bonds at start, saddle and product (Å; atoms numbered as listed): C6–H16 1.09, 1.96, 4.65; C1–H16 3.43, 1.14, 1.08; C4–C6 2.53, 2.48, 1.51